[R]CC(=O)F with methylborane: calculated barriers against R (electronic energies, gas phase; reactants and products apart; lowest routes found; ±0.6 kcal/mol)

R = aminomethyl: BC.NCCC(=O)F → CBF.NCCC=O

barrier, reaction energy (kcal/mol)
R = methyl, 11.4, -35.4
R = oxiranyl, 11.5, -36.0
R = H, 11.9, -35.4
R = ethynyl, 12.6, -37.6
R = aminomethyl, 12.7, -35.5
R = dihydroxyboryl, 12.9, -39.5
R = 2-hydroxyethyl, 13.4, -35.8
R = fluoromethyl, 13.6, -36.2
R = chloromethyl, 14.0, -36.4
R = cyano, 14.4, -38.8
R = trifluoromethoxy, 15.1, -38.5
R = formyl, 15.2, -36.6